Retro-[2+2] cycloaddition, calculated barrier and reaction energy (gas phase, electronic energies; products apart; closed-shell steps only; machine-learned potential)

barrier, reaction energy in kcal/mol
CCN[C@@H]1O[C@@](C)(F)S1>>CC(F)=S.CCNC=O  15 ± 1  -3 ± 1
CCN[C@@H]1O[C@@](C)(F)S1>>CC(=O)F.CCNC=S  17 ± 1  -14 ± 1
CCC1(NC)OCN1C=O>>C=O.CC/C(=N\C=O)NC  31 ± 1  4 ± 1
C[C@@]12CC[C@@H]1N=N2>>CC1=CCC1.N#N  37 ± 2  -53 ± 1
CC1(C=C=C=N)CCO1>>C=C(C)C=C=C=N.C=O  45 ± 2  8 ± 1
C1=C(C2CCS2)C1>>C=C.S=CC1=CC1  55 ± 2  25 ± 1
NN[C@@]12C(=O)CP1[C@@H]2O>>C=C=O.NNC1=PC1O  59 ± 1  38 ± 1
C[C@@]12CC[C@@H]1N=N2>>C=C.CC1=CN=N1  60 ± 1  58 ± 1
CO[C@@]12NC[C@@H]1CO2>>C=N.COC1=CCO1  63 ± 1  24 ± 1
CC1CPC1>>C=CC.C=P  63 ± 2  31 ± 1
CCO[C@@](C)(N)[C@H]1CCO1>>C=CC(C)(N)OCC.C=O  65 ± 1  12 ± 1
Cl/C=N\CC1CCC1>>C=C.C=CC/N=C\Cl  69 ± 2  24 ± 1